Isomers by computed energy, eV (electronic energies, gas phase; best shapes found; machine-learned potential, ±0.03 eV)

isomer,energy
C[C@@H]([SiH3])[C@@]1(C)CS[C@@H]1C,0.00
C=C(CSCC)C(C)[SiH3],0.21
CCSC[C@@]1(C)[SiH2][C@H]1C,0.66

---

isomer,energy
COC(=O)OCCC(C)=O,0.00
COC(=O)CC(=O)CCO,0.22
COC(=O)OC/C=C(\C)O,0.47
C=C(O)CCOC(=O)OC,0.52
COC1(O)OCC=C(C)O1,0.85

---

isomer,energy
CC[C@@H]1SC[C@@H](C)C1=O,0.00
CCC1=C(O)C(C)CS1,0.46
CCCSC(=C=O)CC,1.02
C=C(C)C(O)C(=S)CC,1.21
CC/C=C(\O)C(C)C=S,1.25
CCC1=C(O)[C-](C)C[SH+]1,2.89

---

isomer,energy
CCOC(=O)O[Si](C)(C)C,0.00
CC[Si](C)(C)OC(=O)OC,0.24
COC(=O)OC[Si](C)(C)C,1.81
COC(=O)C[Si](C)(C)CO,2.03
COC1(O[Si](C)(C)C)CO1,2.21
COC1(O)C[Si](C)(C)CO1,2.42